Calculated relative energies of isomers, kcal/mol (gas phase, electronic energies; best shapes found)

C#CC1CN1c1ccc(N)cc1 < NC1=CC2C=C=CCN=C2C=C1 < C=C1[C@@H]2[C@@H]1N2c1ccc(N)cc1 < C#CC1CN1C1=CCC(=N)C=C1 < NC1=C[C@@H]2C3=C[C@H]1C=C2N1C[C@@H]31
0.0, 13.1 ± 0.9, 18.8 ± 0.8, 26.1 ± 0.9, 59.6 ± 0.9

C=NCO/N=C(\N)F < C/N=C\ONC(=N)F < CN1CON=C(F)N1
0.0, 1.9 ± 0.6, 13.3 ± 0.6

CC(C)C(=O)C(F)CN < C/C(=C(/F)CN)C(C)O < C=C[C@](C)(O)[C@H](F)CN < C=C([C@H](C)O)[C@H](F)CN < C[C@@H]1O[C@]1(C)[C@H](F)CN
0.0, 12.3 ± 0.6, 13.7 ± 0.6, 14.5 ± 0.6, 20.4 ± 0.6

C=C1OPCC1=N < C#C/C(N)=C/PO < C#CC1(N)CP1O < C#CC(=N)CPO
0.0, 24.8 ± 0.5, 25.0 ± 0.5, 25.4 ± 0.5

CCN=N < NN1CC1 < N[NH+]1[CH-]C1 < [NH3+]N1[CH-]C1
0.0, 19.2 ± 0.3, 72.5 ± 0.3, 86.1 ± 0.3

C[C@@H]1OC[C@@H](Br)[C@@H]1N < C/C=C(/N)C(Br)CO < C=C[C@@H](N)[C@H](Br)CO < CC(C=N)OCCBr < CCOCC(Br)C=N
0.0, 3.7 ± 0.6, 9.8 ± 0.6, 14.5 ± 0.6, 15.6 ± 0.6

C=COC(N)=C=O < N=C1[C@H]2OC[C@@H]1O2 < NC#COCC=O < N[C@@]12[C]OC[C@@H]1O2
0.0, 2.0 ± 0.5, 19.0 ± 0.5, 32.0 ± 0.5

CC1CCN=C1N < CC1=C(N)NCC1 < CC1=C([NH-])[NH2+]CC1 < CC1C[CH-][NH+]=C1N < C=[NH+][C-](N)C(=C)C < CC1=C([NH3+])[N-]CC1
0.0, 12.3 ± 0.5, 48.9 ± 0.5, 50.4 ± 0.5, 52.2 ± 0.5, 67.1 ± 0.5

C=CC/C=C(\CC)CO < CC/C(=C\O)[C@@H]1C[C@H]1C < C/C=C(\CO)[C@@H]1C[C@@H]1C
0.0, 0.5 ± 0.4, 4.9 ± 0.4

C[C@@H]1C[C@H](CS)C(=S)N1 < C[C@@H]1C[C@H](CS)C(S)=N1 < CC(CCCS)N=C=S < C[C@@H]1C[C@@H]2CS[C@]2(S)N1 < C[C@@H]1C[C@]2(CS)[C@H](S)N12
0.0, 12.7 ± 0.6, 14.5 ± 0.6, 22.1 ± 0.6, 58.5 ± 0.6